Isomers by computed energy, kcal/mol (gas phase, electronic energies; best shapes found; from a machine-learned potential, ±0.6 kcal/mol)

CSC(F)CC(C)=O < C=C(O)CC(F)SC < CSC(F)/C=C(\C)O
0.0, 10.9, 11.1

C#CCCC(=O)O/N=C/CO < C#CCCC(=O)ON/C=C/O < C=C=COC(=C)O/N=C/CO < OC/C=N/OC1CC=C=CO1
0.0, 7.8, 37.7, 38.3

CCC1=CB(C)C(C)(C)C1 < C=C(C)B(C)/C=C(\C)CC < C=C(CC)C1B(C)C1(C)C
0.0, 19.6, 42.8

C=C1CCP=C1C < C=C/P=C(/C)C=C < C=C1P2CCC12C < C=C=C(C)P1CC1 < C#C/C(C)=P\CC < C=C=C(C)/P=C\C
0.0, 23.6, 27.1, 34.6, 35.4, 36.8

COC(F)CS(C)(=O)=O < COCC(F)S(C)(=O)=O < CS1(=O)(O)COCC1F < C=S(=O)(O)C(F)COC < COCC(F)=S(C)(=O)O < CO[C@@H]1[C@@H](F)S1(C)(=O)O
0.0, 14.6, 58.9, 60.5, 66.0, 90.1

CC#CC(F)CCC(C)=O < CC#CC(F)C/C=C(/C)O < CC1=C=C(F)CCC(C)O1 < CC1=C=C(F)CCC1(C)O
0.0, 9.4, 12.7, 19.1